Easiest computed reactions found for C=C(C)OC(F)(F)F, by partner (gas phase, no zero-point energy; reactants and products apart; closed-shell steps only; ±3 kJ/mol)

| partner | products | barrier (kJ/mol) | reaction energy (kJ/mol) |
|---|---|---|---|
| boron trifluoride | CC(F)(CB(F)F)OC(F)(F)F | 117 | 53 |
| trimethylamine | CN(C)CC(C)(C)OC(F)(F)F | 330 | -101 |
| hydrogen peroxide | CC(C)(OO)OC(F)(F)F | 173 | -107 |
| methyl hydroperoxide | COOC(C)(C)OC(F)(F)F | 172 | -108 |
| performic acid | CC1(OC(F)(F)F)CO1.O=CO | 80 | -212 |
| hydrazine | CC(C)(NN)OC(F)(F)F | 207 | -113 |
| methylamine | CNC(C)(C)OC(F)(F)F | 199 | -109 |
| hydrazoic acid | CC1(OC(F)(F)F)CN=NN1 | 98 | -108 |
| phenol | C[C@@]1(OC(F)(F)F)C[C@H]2C=C[C@]1(O)C=C2 | 164 | 15 |